Computed activation energies (gas phase, electronic energies; ±0.6 kcal/mol)

reactant: CC(C)/C(F)=[C:1](\[SH:2])[Br:3]
product: CC(C)C(F)=[C:1]=[S:2].[BrH:3]
bonds: broken C1-Br3, S2-H4; formed Br3-H4
barrier: 54.1 kcal/mol

reactant: C[CH:1](C)/C(F)=C(/Br)[SH:2]
product: C[C:1](C)=C(F)C(Br)=[S:2].[H:3][H:4]
bonds: broken C1-H3, S2-H4; formed H3-H4
barrier: 55.7 kcal/mol

reactant: CC(C)/[C:1](F)=C(/Br)[SH:2]
product: CC(C)[CH:1](F)C(Br)=[S:2]
bonds: broken S2-H3; formed C1-H3
barrier: 56.6 kcal/mol

reactant: C[CH:1](/C(F)=C(/Br)[SH:3])[CH3:2]
product: C/[CH:1]=C(\F)C(Br)=[S:3].[CH4:2]
bonds: broken C1-C2, S3-H4; formed C2-H4
barrier: 65.0 kcal/mol

reactant: C[CH:1](C)/[C:2](=C(\S)Br)[F:3]
product: C[C:1](C)=[C:2]=C(S)Br.[FH:3]
bonds: broken C1-H4, C2-F3; formed F3-H4
barrier: 78.0 kcal/mol